Isomers by computed energy, kcal/mol (electronic energies, gas phase; best shapes found; ±0.8 kcal/mol)

| isomer | energy |
|---|---|
| NCCN(C(=O)CO)[N+](=O)[O-] | 0.0 |
| NCCNC(=O)CO[N+](=O)[O-] | 4.0 |
| NCC[NH+]([O-])C(=O)CON=O | 45.9 |
| NCC/[NH+]=C(/CON=O)O[O-] | 76.2 |